Computed activation energies (electronic energies, gas phase; relative to separate molecules; closed-shell steps only; ±3 kJ/mol)

product, barrier (kJ/mol)

C/C=C(/C)OC(=O)CP
C/C=C(/C)O.O=C1CP1	251
CCC(C)=O.O=C=CP	255
C=CC(C)=O.O=CCP	261
C=C=CC.O=C(O)CP	266

C#CC1CC1=S.C=C(Br)N=C=N
N=C1C=C(C2CC2=S)CC(Br)=N1	129  ([4+2] cycloaddition)
C#C[C@@H]1C(=S)[C@H]1C/C(Br)=N\C=N	249  (addition)

CCC(N)(O)C=S
CCC(=O)C=S.N	163  (loss of ammonia)
CC[C@@]1(O)N[C@H]1S	200
CCC(N)=O.[CH]S	214
CCC(=N)C=S.O	240  (loss of water)
CC.N=C(O)C=S	410  (loss of ethane)